Computed reactions and their energies (gas phase, no zero-point energy; reactants and products apart; from a machine-learned potential)

Br[C:2]1=[CH:1]C1.[SH2:3]>>Br[C:2]1([SH:3])C[CH2:1]1
broken S3–H4; formed C1–H4, C2–S3
ΔE -46.8 ± 0.3 kcal/mol

C[C:1]1([F:2])OO[SiH2:4][CH2:3]1>>C[C:1](OO[SiH2:4][F:2])=[CH2:3]
broken C1–F2, C3–Si4; formed F2–Si4
ΔE -24.5 ± 0.5 kcal/mol

C[C:1]1([F:2])OO[SiH2][CH2:3]1>>C[C:1]1=[CH:3][SiH2]OO1.[FH:2]
broken C1–F2, C3–H4; formed F2–H4
ΔE +14.7 ± 0.5 kcal/mol

C[C:1]1(F)[CH2:2][SiH2]O[O:3]1>>C/[C:1](F)=[CH:2]\[SiH2]O[OH:3]
broken C1–O3, C2–H4; formed O3–H4
ΔE +15.7 ± 0.5 kcal/mol

[SiH3][C:2]1=[CH:1]C1.c1c[cH:4][nH][cH:3]1>>[SiH3][C@@:2]12C[C@@H:1]1[C@H:3]1C=C[C@@H:4]2N1
formed C1–C3, C2–C4
ΔE -22.8 ± 0.6 kcal/mol

[SiH3][C:2]1=[CH:1]C1.c1c[cH:4][nH][cH:3]1>>[SiH3][C@@:2]12C[C@@H:1]1[C@@H:3]1C=C[C@H:4]2N1
formed C1–C3, C2–C4
ΔE -18.7 ± 0.6 kcal/mol

[SiH3]C1=[CH:1][CH2:2]1.c1c[cH:3][cH:4][nH]1>>[SiH3]C1=[CH:2][C@@H:1]1[C@H:3]1C=CN[CH2:4]1
broken C2–H5; formed C1–C3, H5–C4
ΔE +0.2 ± 0.6 kcal/mol

C1=C([SiH3:1])C1.c1c[cH:3][nH][cH:2]1>>C1=C[CH2:3]N[CH:2]1[SiH2:1]C1=CC1
broken Si1–H4; formed Si1–C2, H4–C3
ΔE +1.0 ± 0.6 kcal/mol

[SiH3][C:2]1=[CH:1]C1.c1c[nH:4]c[cH:3]1>>[SiH3][C:2]1([CH:3]2C=C[N:4]=C2)C[CH2:1]1
broken N4–H5; formed C1–H5, C2–C3
ΔE -27.6 ± 0.6 kcal/mol

C1C([SiH3:2])=[CH:1]1.c1c[cH:3][cH:4][nH]1>>C1=C[C@H:3]([C@H:1]2CC2=[SiH2:2])[CH2:4]N1
broken Si2–H5; formed C1–C3, H5–C4
ΔE +4.4 ± 0.6 kcal/mol

FC(F)(F)[C:2]1=[CH:1]C1.O[BH2:3]>>O[BH:3][C@@H:1]1C[C@H:2]1C(F)(F)F
broken B3–H4; formed C1–B3, C2–H4
ΔE -68.8 ± 0.6 kcal/mol

FC(F)(F)[C:2]1=[CH:1]C1.O[BH2:3]>>O[BH:3][C:2]1(C(F)(F)F)C[CH2:1]1
broken B3–H4; formed C1–H4, C2–B3
ΔE -69.5 ± 0.6 kcal/mol

FC(F)(F)[C:1]1=C[CH2:2]1.O[BH2:3]>>O[BH:3]/[C:1](=C\[CH3:2])C(F)(F)F
broken C1–C2, B3–H4; formed C1–B3, C2–H4
ΔE -73.9 ± 0.6 kcal/mol

B[OH:3].FC(F)(F)[C:2]1=[CH:1]C1>>B[O:3][C:2]1(C(F)(F)F)C[CH2:1]1
broken O3–H4; formed C1–H4, C2–O3
ΔE -41.4 ± 0.6 kcal/mol

CO[CH:4]=[CH2:3].C[C:2]#CC1=[CH:1]C1>>CO[C@H:4]1[C:2](C)=C=C2C[C@@H:1]2[CH2:3]1
formed C1–C3, C2–C4
ΔE -18.9 ± 0.4 kcal/mol

CO[CH:4]=[CH2:3].C[C:2]#CC1=[CH:1]C1>>CO[C@@H:4]1[C@H:1]2CC2=C=[C:2](C)[CH2:3]1
formed C1–C4, C2–C3
ΔE -22.7 ± 0.4 kcal/mol

COC(C=[CH2:4])=[CH2:3].FC(F)(F)O[C:2]1=[CH:1]C1>>COC1=C[CH2:4][C@@:2]2(OC(F)(F)F)C[C@H:1]2[CH2:3]1
formed C1–C3, C2–C4
ΔE -75.2 ± 1.0 kcal/mol